Addition: 15 computed examples (gas phase, electronic energies; relative to separate molecules; closed-shell steps only)

reaction energy, barrier in kJ/mol
C=CCCNN.N/N=C/SS>>C[C@H](CCNN)[C@@H](N=N)SS  -82 ± 3  162 ± 3
CNC(=O)NC.Cc1c[nH]nc1Cl>>CNC(=O)N(C)[C@H]1NN=C(Cl)[C@@H]1C  20 ± 4  270 ± 4
C#CC1COC1.CC1=C[SiH]1O>>C[C@H]1[C@H](C=C=C2COC2)[Si@H]1O  -92 ± 3  127 ± 3
C=C/N=N\C.NC1=C(Cl)C1N>>C[N-]/[NH+]=C/C[C@]1(Cl)C(=N)[C@@H]1N  -103 ± 3  118 ± 4
C=C1CC=NC1.NCN/N=C/Cl>>NC/N=N\[C@H](Cl)C[C@@H]1CC=NC1  -65 ± 4  186 ± 4
CN(P)/N=C\Cl.FC/N=C\Br>>CN(P)N(CCl)C(Br)/N=C\F  -64 ± 3  188 ± 3
ClC1=CPCO1.OC(O)C1NN1>>O[C@H](O[C@@]1(Cl)CPCO1)C1NN1  -88 ± 4  187 ± 4
C=C(Cl)/N=C\N.ClC=C=C1CN1>>C=C(Cl)[N-]C(N)/C(=C/Cl)C1=[NH+]C1  62 ± 9  128 ± 9
BrC1=NN1.C=C(CC)CS>>C=C(CC)CSC1(Br)NN1  -150 ± 3  120 ± 3
O=C1CC2NP12.S=C=CS>>O[C@]1(SC=C=S)C[C@H]2NP21  -61 ± 3  124 ± 3
CC#CC(=O)Br.Oc1nnon1>>C/C=C(\C(=O)Br)n1onnc1=O  -100 ± 4  128 ± 4
C=CC/N=N/N.CC1(N)CC1>>C[C@H](C/N=N/N)[C@@H]1C[C@@]1(C)N  -114 ± 3  391 ± 3
FC#CC=C=S.OC=C=C(O)Cl>>O=C(Cl)/C(=C\O)S/C=C/C#CF  -283 ± 4  62 ± 4
C/C(F)=C/N.N=C[C@H]1C[C@@H]1F>>C=C(F)[C@H](N)NC[C@H]1C[C@@H]1F  -30 ± 3  207 ± 3
CC(=O)C1CO1.O=CC1(F)NO1>>C=C(O[C@H](O)[C@@]1(F)NO1)[C@@H]1CO1  -6 ± 4  123 ± 4